Computed reactions and their energies (electronic energies, gas phase; products apart; closed-shell steps only; ±2 kJ/mol)

# CC1CNC1=S

| product | reaction energy (kJ/mol) |
|---|---|
| CC1CN=C1S | +57 |
| C=CC.N=C=S | +47 |
| C=[NH+]/C([S-])=C\C | +130 |
| CC1=C(S)NC1 | +95 |
| CC1=C([S-])[NH2+]C1 | +125 |
| CC(C=N)C=S | +43 |

---

# CNC(=O)/C(NN)=C(\C)F

| product | reaction energy (kJ/mol) |
|---|---|
| C/N=C([O-])/C(=[NH+]/N)C(C)F | +90 |
| C/N=C(O)\C(NN)=C(/C)F | +73 |
| CNC(O)=C=C(C)F.N=N | +258 |
| C/C(F)=C/NN.CN=C=O | +94 |

---

# CC(=O)C(C)(O)CS

| product | reaction energy (kJ/mol) |
|---|---|
| C[C@]1(O)CS[C@]1(C)O | +35 |
| CC(=O)CS.CC=O | +82 |
| CC(=O)/C(C)=C/S.O | +54 |
| C=C(O)C(C)(O)CS | +52 |
| CC(=O)/C(C)=C\S.O | +58 |
| C=C(CS)C(C)=O.O | +73 |

---

# C[C@](O)(S)[C@H](N)ON

| product | reaction energy (kJ/mol) |
|---|---|
| CC(=S)C(N)ON.O | +70 |
| CC(=O)C(N)ON.S | +56 |
| CC(O)(S)C=N.NO | +86 |
| C/C(O)=C(\N)ON.S | +107 |

---

# C=C=C/N=N/C(S)(Br)CN

| product | reaction energy (kJ/mol) |
|---|---|
| C=C(Br)/C=N\N=C(/S)CN | -108 |
| Br.C=C=C/N=N/C(=S)CN | +67 |
| C=C(S)/C=N\N=C(/Br)CN | -108 |
| C=C=C[N-]/[N+](CN)=C(/S)Br | +109 |
| C=C1C=NNC(S)(Br)CN1 | -135 |
| C=C=CN=N.NCC(=S)Br | +79 |

---

# CC[C@H](F)[C@@](C)(O)CCF

| product | reaction energy (kJ/mol) |
|---|---|
| C=C(CCF)C(F)CC.O | +67 |
| CCC(F)/C(C)=C/CF.O | +63 |
| CCC(F)C(C)=O.CCF | +42 |

---

# CC/N=C(/N=C/N)C(C)=O

| product | reaction energy (kJ/mol) |
|---|---|
| C/C=N/C(/N=C/N)=C(/C)O | +16 |
| CC/N=C(/NC=N)C(C)=O | +12 |

---

# C#CC(F)(CO)OC

| product | reaction energy (kJ/mol) |
|---|---|
| C=C=C(F)CO.C=O | +79 |
| C=C=C(F)OC.C=O | +106 |
| C#C/C(=C/O)OC.F | +47 |
| C#C/C(=C\O)OC.F | +56 |
| COC(=C=CF)CO | +19 |
| COC1(F)C=COC1 | -118 |